Isomers by computed energy, kJ/mol (electronic energies, gas phase; best shapes found; from a machine-learned potential, ±3 kJ/mol)

isomer,energy
P/N=B/CC1CCCC1,0
PN=BCC1CCCC1,0
PNBCC1=CCCC1,2
CB(NP)[C@@]12CC[C@@H]1C2,69
PNB1CC12CCCC2,80

isomer,energy
CN[C]/C=C(/C)N,0
CNC1=CC1(C)N,44
CNC1(N)C=C1C,52